[1,3] hydrogen shift, calculated (gas phase, no zero-point energy; closed-shell steps only; ±0.6 kcal/mol)

reaction energy, barrier in kcal/mol
- C[C@@H](O)[C@](F)(N=O)[C@H](Cl)C=O → C[C@@H](O)[C@](F)(N=O)/C(Cl)=C\O: +6, 67
- O=C(O)NC(=O)NCCO → O=C(/N=C(\[O-])O)[NH2+]CCO: +23, 52
- [BH3-]/[O+]=C/CC(=C)C → BOCCC(=C)C: -39, 16
- N#CNC(N)=O → N#CNC(=N)O: +16, 54
- O=C(O)CNC(=O)NOc1ccccc1 → O=C(O)C[NH2+]/C([O-])=N/Oc1ccccc1: +26, 50
- CC(=O)/C(=C/O)P(C)C → C=C(O)/C(=C/O)P(C)C: +15, 65
- NCNC(=O)NC(F)F → NC/N=C(/O)NC(F)F: +20, 51
- CN(C)NC(=O)NC(=O)O → CN(C)/N=C(/O)NC(=O)O: +16, 49
- COc1ccc(NC(N)=O)cc1 → COc1ccc(NC(=N)O)cc1: +14, 47
- COC(C)=C=C(O)CCl → CO/C(C)=C\C(=O)CCl: -22, 47
- O=C(NCF)NCCl → O/C(=N/CCl)NCF: +15, 46
- N=C(OC=O)C(O)Cl → N/C(OC=O)=C(/O)Cl: +10, 72
- COc1ccc(CS(C)=O)cc1 → COc1ccc([CH-][S+](C)O)cc1: +26, 50
- NC(=O)Nc1ccc(C(F)(F)F)cc1 → N=C(O)Nc1ccc(C(F)(F)F)cc1: +15, 47
- CC(=O)NC(=O)NS(C)(=O)=O → C/C(O)=N\C(=O)NS(C)(=O)=O: +8, 40
- O=C(O)NC(=O)NC(F)(F)F → O=C(O)N/C(O)=N\C(F)(F)F: +13, 46
- C=C(C)NC(N)=O → CC(C)=NC(N)=O: -2, 64
- C[Si](C)(C)NC(=O)NO → C[Si](C)(C)N/C(O)=N\O: +8, 44
- CS(=O)C[Si](C)(C)C → [CH2-][S+](O)C[Si](C)(C)C: +29, 50
- NC(=O)NOC(F)(F)F → N=C(O)NOC(F)(F)F: +15, 53
- NCNC(=O)NB(O)O → NC[NH2+]C(=O)N=[B-](O)O: +38, 55
- COC/C(O)=C(\C)CN → COCC(=O)C(C)CN: -6, 69
- CC#C/N=C(/N)Cl → CC#CNC(=N)Cl: +5, 49
- CC(C)(C)NC(N)=O → CC(C)(C)[NH2+]C(=N)[O-]: +29, 48
- CCNC(N)=O → CC/N=C(\N)O: +15, 47